Lowest calculated barriers found (gas phase, no zero-point energy; products apart)

reaction, barrier, reaction energy (kJ/mol)
CN(C)/N=C(\P)CCN -> CN(C)P.N#CCCN | 187 ± 3 | -64 ± 3
CN(C)/N=C(\P)CCN -> CN(C)N1PC1CCN | 245 ± 9 | +35 ± 3
CN(C)/N=C(\P)CCN -> C=C/C(P)=N/N(C)C.N | 262 ± 3 | +66 ± 3
CN(C)/N=C(\P)CCN -> C.C/N=N/C(=P)CCN | 296 ± 3 | +63 ± 3
CN(C)/N=C(\P)CCN -> CCN.CN(C)N=C=P | 381 ± 3 | +105 ± 3
C[Si](C)(C)N(CC#N)C(=O)O -> C[Si](C)(C)O.N#CCN=C=O | 193 ± 3 | +72 ± 3
C[Si](C)(C)N(CC#N)C(=O)O -> C[Si](C)(C)NCC#N.O=C=O | 198 ± 3 | +19 ± 3
C[Si](C)(C)N(CC#N)C(=O)O -> C[Si](C)(C)N1CC(=N)OC1=O | 267 ± 3 | -11 ± 3
C[Si](C)(C)N(CC#N)C(=O)O -> C[Si]1(C)CC(=N)CN1C(=O)O | 404 ± 3 | -8 ± 3
C[Si](C)(C)N(CC#N)C(=O)O -> C.C=[Si](C)N(CC#N)C(=O)O | 412 ± 3 | +234 ± 3
C=C(C)N(C)C(=O)O -> CN=C(C)C.O=C=O | 205 ± 2 | -17 ± 2
C=C(C)N(C)C(=O)O -> C=C=C.CN=C(O)O | 299 ± 2 | +217 ± 2
C=C(C)N(C)C(=O)O -> C=C(C)/N=C(\O)OC | 323 ± 2 | +81 ± 2
C=C(C)N(C)C(=O)O -> C=C([CH2-])[NH+](C)C(=O)O | 358 ± 2 | +310 ± 2